Easiest reactions found, calculated (gas phase, no zero-point energy; reactants and products apart; machine-learned potential)

reaction, reaction energy, barrier (kcal/mol)
C=C(C)CC1=NCC1=C>>C=C=C(CC(=C)C)N=C  13.7 ± 0.6  41.7 ± 0.6
C=C(C)CC1=NCC1=C>>C=C1C=NC12CC2(C)C  9.8 ± 0.6  60.1 ± 0.8
C=C(C)CC1=NCC1=C>>C=C1CCC2CN=C2C1  -15.6 ± 0.6  67.2 ± 2.1
C=C(C)CC1=NCC1=C>>C#CC/N=C/CC(=C)C  13.1 ± 0.6  110.1 ± 0.7
CP(C)CC(N)=S>>CP(C)CC(=N)S  11.3 ± 0.5  40.1 ± 0.5
CP(C)CC(N)=S>>C=C(N)SP(C)C  7.3 ± 0.5  53.2 ± 0.5
CP(C)CC(N)=S>>CP(C)/C=C(\N)S  14.1 ± 0.5  55.8 ± 0.5
CP(C)CC(N)=S>>CP(C)/C=C(/[NH3+])[S-]  37.0 ± 0.5  75.2 ± 0.5
CP(C)CC(N)=S>>CP(C)/C=C(\[NH3+])[S-]  33.5 ± 0.5  77.5 ± 0.5
CP(C)CC(N)=S>>CP1CC(N)(S)C1  20.5 ± 0.5  79.6 ± 0.5
CP(C)CC(N)=S>>CP(C)C.N=C=S  17.4 ± 0.5  90.1 ± 0.5
CP(C)CC(N)=S>>CP1CC(C)(N)S1  4.2 ± 0.5  92.9 ± 0.5
C=C(N)BCC.OC(Cl)CBr>>CC[BH-](Br)C(=[NH2+])CCC(O)Cl  -46.9 ± 0.8  39.9 ± 2.1
C=C(N)BCC.OC(Cl)CBr>>CCB[C@@H](N)CO[C@@H](Cl)CBr  -6.5 ± 0.8  53.5 ± 0.8
C=C(N)BCC.OC(Cl)CBr>>CCB[C@@H](N)C[C@](O)(Cl)CBr  -20.4 ± 0.8  70.4 ± 0.8
COC(=O)C/[O+]=C(/C)O>>C=C(O)OC/C(O)=[O+]/C  26.2 ± 0.4  31.7 ± 0.4
COC(=O)C/[O+]=C(/C)O>>C/[O+]=C(\O)COC(C)=O  -4.7 ± 0.4  54.4 ± 0.4
COC(=O)C/[O+]=C(/C)O>>CO/C(O)=C\[O+]=C(\C)O  24.1 ± 0.4  69.0 ± 0.4